Hydrogen transfer between molecules, calculated (gas phase, electronic energies; relative to the pair in contact; products in contact; ±0.8 kcal/mol)

(reaction energy; kcal/mol)
C=[N+]([O-])[O-].N#CCCl → C[N+](=O)[O-].N#C[CH-]Cl: +10
Brc1ccccn1.C=[N+]([O-])[O-] → Brc1c[c-]ccn1.C[N+](=O)[O-]: +27
C=[N+]([O-])[O-].COCOCC(C)=O → C=C([O-])COCOC.C=[N+]([O-])O: +19
Brc1ccccn1.C=[N+]([O-])[O-] → BrC1=C=CC=C[N-]1.C[N+](=O)[O-]: +25